Calculated reactions (gas phase, electronic energies; relative to separate molecules; closed-shell steps only; from a machine-learned potential)

CC1NN1[CH:2]=[CH2:1].Cl[C:4]1=C([CH3:3])NN1>>C[C@H]1NN1[C@@H:2]([CH3:1])[C@:4]1(Cl)NNC1=[CH2:3]
broken C3-H5; formed C1-H5, C2-C4
activation energy 1.59 ± 0.04 eV

CC1=C(Cl)[NH:3]N1.CC1NN1[CH:2]=[CH2:1]>>CC1=C(Cl)[N:3]([C@@H:2](N2N[C@@H]2C)[CH3:1])N1
broken N3-H4; formed C1-H4, C2-N3
activation energy 2.54 ± 0.04 eV

COC1=CS[NH:1][CH2:2][CH2:3]1>>CO/C(=C/S[NH2:1])[CH:3]=[CH2:2]
broken N1-C2, C3-H4; formed N1-H4
activation energy 3.33 ± 0.02 eV

COC1=CS[NH:1][CH2:2][CH2:3]1>>CO/C(=C/S[N:1]=[CH2:2])[CH3:3]
broken N1-H4, C2-C3; formed C3-H4
activation energy 4.70 ± 0.02 eV

C=C(N)C(=N/[CH3:1])/C(C)=[C:2](/C)Br>>C=C(N)/C(N=[CH2:1])=C(\C)[CH:2](C)Br
broken C1-H3; formed C2-H3
activation energy 1.77 ± 0.04 eV

N=C[C@@H]1CCC[C@@:1]1([F:2])[PH2:3]>>N=CC1CCC[C:1]1=[PH:3].[FH:2]
broken C1-F2, P3-H4; formed F2-H4
activation energy 2.15 ± 0.03 eV

N=C[C@@H]1CC[CH2:1][C@:2]1(P)[F:3]>>N=CC1CC[CH:1]=[C:2]1P.[FH:3]
broken C1-H4, C2-F3; formed F3-H4
activation energy 2.27 ± 0.03 eV

F[C@@]1(P)CCC[C@H:2]1C=[NH:1]>>FC1(P)CCC/[C:2]1=C\[NH2:1]
broken C2-H3; formed N1-H3
activation energy 3.13 ± 0.03 eV

F[C@@]1([PH2:3])CCC[C@H]1[CH:2]=[NH:1]>>F[C@@]12CCC[C@H]1[C@H:2]([NH2:1])[PH:3]2
broken P3-H4; formed N1-H4, C2-P3
activation energy 3.54 ± 0.03 eV

C[C@@:1]1([Cl:2])[C@H](S)[CH2:4][C@@H:3]1N>>C[C@@:1]1([C@H:3](N)[Cl:2])[C@H](S)[CH2:4]1
broken C1-Cl2, C3-C4; formed C1-C4, Cl2-C3
activation energy 2.12 ± 0.02 eV

C[C@:1]1(Cl)[C@@H](N)C[C@H:2]1[SH:3]>>C[C@H:1](Cl)[C@@H](N)C[CH:2]=[S:3]
broken C1-C2, S3-H4; formed C1-H4
activation energy 2.95 ± 0.02 eV

C[C@]1(Cl)[C@@H](N)[CH2:1][C@H:2]1[SH:3]>>C[C@](Cl)([C@@H](N)[CH3:1])[CH:2]=[S:3]
broken C1-C2, S3-H4; formed C1-H4
activation energy 3.08 ± 0.02 eV

C[C@]1(Cl)[C@@H](N)[CH2:1][C@H:2]1[SH:3]>>C[C@]1(Cl)[C@@H](N)[CH:1]=[CH:2]1.[SH2:3]
broken C1-H4, C2-S3; formed S3-H4
activation energy 3.52 ± 0.09 eV

C[C@@:1]1(Cl)[C@H](S)C[C@@H:2]1[NH2:3]>>C[C@@H:1](Cl)[C@H](S)C[CH:2]=[NH:3]
broken C1-C2, N3-H4; formed C1-H4
activation energy 3.85 ± 0.03 eV

C[C@@]1(Cl)[C@H](S)[CH2:3][C@@H:1]1[NH2:2]>>C[C@@](Cl)([C@H](S)[CH3:3])[CH:1]=[NH:2]
broken C1-C3, N2-H4; formed C3-H4
activation energy 4.15 ± 0.02 eV

C=CC(=[CH2:1])[C:2](O)(CC)[S:3][CH3:4]>>C=C/C([CH3:1])=[C:2](\O)CC.[S:3]=[CH2:4]
broken C2-S3, C4-H5; formed C1-H5
activation energy 1.71 ± 0.03 eV

C=CC(=C)[C:1](CC)([OH:2])[S:3]C>>C=CC(=C)[C:1](CC)=[O:2].C[SH:3]
broken C1-S3, O2-H4; formed S3-H4
activation energy 1.94 ± 0.03 eV

C=[C:2](C=[CH2:1])[C:3](CC)(SC)[OH:4]>>C=[C:2]=C[CH3:1].CC[C:3](SC)=[O:4]
broken C2-C3, O4-H5; formed C1-H5
activation energy 2.46 ± 0.03 eV

C=CC(=[CH2:1])[C:2](O)(SC)[CH2:3][CH3:4]>>C=C/C([CH3:1])=[C:2](\O)SC.[CH2:3]=[CH2:4]
broken C2-C3, C4-H5; formed C1-H5
activation energy 2.50 ± 0.03 eV

C=CC(=C)[C:1](SC)([OH:2])[CH2:3]C>>C=CC(=C)/[C:1](SC)=[CH:3]/C.[OH2:2]
broken C1-O2, C3-H4; formed O2-H4
activation energy 2.90 ± 0.03 eV

C=C(C(CC)(SC)[OH:3])[CH:2]=[CH2:1]>>C=C1[C@@](CC)(SC)[O:3][C@@H:2]1[CH3:1]
broken O3-H4; formed C1-H4, C2-O3
activation energy 3.05 ± 0.03 eV

CC(=O)S[C:3]#[N:4].S[CH2:1]C1=[N:2]C1>>CC(=O)S[C:3]([N:2]1C/C1=[CH:1]\S)=[NH:4]
broken C1-H5; formed N2-C3, H5-N4
activation energy 1.56 ± 0.04 eV

CC(=O)S[C:3]#[N:4].SC[C:1]1=N[CH2:2]1>>CC(=O)S[C:3]([C:1]1(CS)N=[CH:2]1)=[NH:4]
broken C2-H5; formed C1-C3, H5-N4
activation energy 1.65 ± 0.04 eV

C[C:3](SC#N)=[O:4].SC[C:1]1=N[CH2:2]1>>C[C@H:3](SC#N)[O:4][C@:1]1(CS)N=[CH:2]1
broken C2-H5; formed C1-O4, H5-C3
activation energy 1.73 ± 0.04 eV

CC(=O)S[C:3]#[N:4].SC[C:1]1=N[CH2:2]1>>CC(=O)S/[CH:3]=[N:4]/[C:1]1(CS)N=[CH:2]1
broken C2-H5; formed C1-N4, H5-C3
activation energy 1.75 ± 0.03 eV

C[C:3](SC#N)=[O:4].SC[C:1]1=N[CH2:2]1>>C[C@:3](SC#N)([C@:1]1(CS)N=[CH:2]1)[OH:4]
broken C2-H5; formed C1-C3, H5-O4
activation energy 1.94 ± 0.03 eV

C1N=C1C[SH:1].CC(=O)S[C:2]#[N:3]>>CC(=O)S[C:2]([S:1]CC1=NC1)=[NH:3]
broken S1-H4; formed S1-C2, H4-N3
activation energy 2.00 ± 0.03 eV

ClC[C@H]1C[O:3][C@@H:2]1[OH:1]>>ClCC(C[OH:3])[CH:2]=[O:1]
broken O1-H4, C2-O3; formed O3-H4
activation energy 1.80 ± 0.02 eV

O[C@@H:1]1[O:2][CH2:3][C@H:4]1CCl>>ClC[CH:4]=[CH2:3].O[CH:1]=[O:2]
broken C1-C4, O2-C3
activation energy 2.30 ± 0.02 eV

O[C@@H:1]1[O:2][CH2:3][C@H:4]1CCl>>O/[CH:1]=[CH:4]/CCl.[O:2]=[CH2:3]
broken C1-O2, C3-C4
activation energy 2.55 ± 0.02 eV

O[C@@H]1OC[C@H:1]1[CH2:2][Cl:3]>>OC1OC[C:1]1=[CH2:2].[ClH:3]
broken C1-H4, C2-Cl3; formed Cl3-H4
activation energy 2.91 ± 0.02 eV

O[C@@H:1]1OC[C@H:2]1[CH2:3][Cl:4]>>O[C@@H:1]1OC[C@@H:2]([Cl:4])[CH2:3]1
broken C1-C2, C3-Cl4; formed C1-C3, C2-Cl4
activation energy 3.07 ± 0.02 eV

ClC[C@H:3]1CO[C@@H:2]1[OH:1]>>ClC[CH2:3]CO[CH:2]=[O:1]
broken O1-H4, C2-C3; formed C3-H4
activation energy 3.48 ± 0.02 eV

CCS[C:1](C)([Cl:2])[CH2:3]Br>>CCS/[C:1](C)=[CH:3]\Br.[ClH:2]
broken C1-Cl2, C3-H4; formed Cl2-H4
activation energy 1.72 ± 0.03 eV

CCS[C:1](C)([Cl:2])[CH2:3]Br>>CCS/[C:1](C)=[CH:3]/Br.[ClH:2]
broken C1-Cl2, C3-H4; formed Cl2-H4
activation energy 1.78 ± 0.03 eV

C[CH2:1][S:2][C:3](C)(CBr)[Cl:4]>>C[C:3](CBr)=[S:2].C[CH2:1][Cl:4]
broken C1-S2, C3-Cl4; formed C1-Cl4
activation energy 3.36 ± 0.02 eV

C/C(S)=C\[CH:2]=[CH2:1].NC[NH:4]N=[CH2:3]>>C/C(S)=C\[CH:2]([CH3:1])[CH2:3]/N=[N:4]/CN
broken N4-H5; formed C1-H5, C2-C3
activation energy 1.34 ± 0.03 eV

C/[CH:3]=N\C#[C:4]Br.C[C:1]1=[C:2](N)CS1>>C[C@:1]12SC[C@@:2]1(N)[C:4](Br)=C=N[C@H:3]2C
formed C1-C3, C2-C4
activation energy 0.81 ± 0.04 eV

BrC#C/[N:4]=C\[CH3:3].C[C:1]1=[C:2](N)CS1>>C[C@:1]1([N:4](C#CBr)C=[CH2:3])SC[C@@H:2]1N
broken C3-H5; formed C1-N4, C2-H5
activation energy 1.53 ± 0.04 eV

CS[C:1](=[C:2]=C=O)[CH2:3][OH:4]>>CS[CH:1]([CH:2]=C=O)[CH:3]=[O:4]
broken C3-H5, O4-H6; formed C1-H5, C2-H6
activation energy 1.63 ± 0.02 eV

O=[C:4]=C=[C:3](CO)[S:2][CH3:1]>>O=[CH:4]C#[C:3]CO.[CH2:1]=[S:2]
broken C1-H5, S2-C3; formed C4-H5
activation energy 2.36 ± 0.02 eV

O=C=[C:3]=C(CO)[S:2][CH3:1]>>O=C=[C:3](C(CO)=[S:2])[CH3:1]
broken C1-S2; formed C1-C3
activation energy 2.53 ± 0.03 eV

CSC(=[C:1]=C=O)[CH2:2][OH:3]>>CSC([C:1](=C=O)[OH:3])=[CH2:2]
broken C2-O3; formed C1-O3
activation energy 3.51 ± 0.03 eV